Easiest calculated reactions found for C=CCC=N, by partner (gas phase, electronic energies; relative to separate molecules; closed-shell steps only; ±0.6 kcal/mol)

- phosphaethene → CPC/C=C/C=N (barrier 13.5 kcal/mol, reaction energy -35.3 kcal/mol)
- cyclopentadiene → N=CC[C@H]1C[C@H]2C=C[C@@H]1C2 (barrier 19.1 kcal/mol, reaction energy -27.9 kcal/mol)
- methylamine → C=CCC(N)NC (barrier 37.7 kcal/mol, reaction energy -17.2 kcal/mol)
- trimethylphosphine → CP(C)CCCCC=N (barrier 92.0 kcal/mol, reaction energy -22.5 kcal/mol)